[1,4] hydrogen shift: 10 computed examples (gas phase, no zero-point energy; closed-shell steps only)

(barrier, reaction energy; kJ/mol)
C=C(C=S)C(=C=O)CC → C/C=C(C#[O+])\C(C)=C\[S-]: 255 ± 9, 126 ± 9
C/N=C1/CC(SCCCl)=NS1 → C/N=C1/C=C(SCCCl)N=[SH]1: 260 ± 3, 168 ± 3
C#CN(O)C=C → C=C=[N+]([O-])C=C: 220 ± 2, 10 ± 2
N=C(O)C(=N)F → N=C([O-])C(=[NH2+])F: 101 ± 2, 95 ± 2
NNC#CCC(Cl)Br → N=[NH+]/[C-]=C/CC(Cl)Br: 254 ± 2, 70 ± 2
C=C1OCCP1C → CC1=[O+][CH-]CP1C: 338 ± 2, 177 ± 2
CN(C)/C=C(\Cl)CO → C=[N+](C)[CH-]C(Cl)CO: 200 ± 2, 83 ± 2
CP(C)/C=C(/N)N=N → CP(C)/C=C(/[NH-])N=[NH2+]: 130 ± 9, 121 ± 9
C=C(O)N1C=CC1CF → C/C(O)=[N+]1/C=C[C-]1CF: 256 ± 3, 121 ± 3
C=C(N)/C(=C/NS)C(=C)OS → C=C(N)C(/C=[NH+]/S)=C(\C)O[S-]: 112 ± 3, 14 ± 3